Easiest reactions found, calculated (gas phase, no zero-point energy; reactants and products apart; from a machine-learned potential, ±0.8 kcal/mol)

From BCOC1CN1.FNC1C=C1

| product | reaction energy (kcal/mol) | barrier (kcal/mol) |
|---|---|---|
| C#C.C#N.FBCOC1CN1.[H][H] | -72.3 | -3.6 |